C1CC(C2CN2)C1 with 5 partners: lowest computed barriers found (gas phase, no zero-point energy; relative to separate molecules; closed-shell steps only; from a machine-learned potential)

- formic acid → OC(O)N1CC1C1CCC1 (barrier 34.9 ± 0.7 kcal/mol, reaction energy -3.4 ± 0.7 kcal/mol)
- silane → [SiH3]NCCC1CCC1 (barrier 54.9 ± 0.6 kcal/mol, reaction energy -51.2 ± 0.6 kcal/mol)
- 1,3-butadiene → C/C=C\CC1(C2CCC2)CN1 (barrier 61.6 ± 0.8 kcal/mol, reaction energy -24.1 ± 0.8 kcal/mol)
- phosphine → NC(CP)C1CCC1 (barrier 65.4 ± 2.1 kcal/mol, reaction energy -34.7 ± 0.6 kcal/mol)
- trimethylphosphine → CP(C)CC(CN)C1CCC1 (barrier 81.4 ± 2.2 kcal/mol, reaction energy -32.0 ± 0.8 kcal/mol)